Computed reactant, transition state and product (gas phase, no zero-point energy; machine-learned potential, ±0.6 kcal/mol)

C/C=C(\OC)N(C)N → C/C=C(\[O-])[N+](C)(C)N ([1,3] shift of a group)

20
reactant, positions in Å
C -0.36 2.28 1.50
C -0.58 1.41 0.30
C -0.10 0.17 0.18
O 0.52 -0.44 1.23
C 1.81 -0.97 0.94
N -0.16 -0.64 -0.97
C -0.96 -1.84 -0.78
N -0.72 0.08 -2.10
H 0.41 1.86 2.14
H -1.27 2.38 2.09
H -0.06 3.28 1.20
H -1.19 1.79 -0.51
H 2.24 -1.25 1.90
H 2.44 -0.21 0.47
H 1.76 -1.84 0.29
H -0.60 -2.36 0.11
H -2.02 -1.60 -0.66
H -0.83 -2.50 -1.64
H -0.14 0.91 -2.20
H -0.48 -0.49 -2.90

20
transition state, 56.8 kcal/mol above the reactant
C -0.62 2.39 1.70
C -0.69 1.46 0.53
C -0.05 0.28 0.52
O 0.68 -0.30 1.41
C 1.81 -1.27 0.00
N -0.06 -0.58 -0.64
C -0.95 -1.73 -0.52
N -0.30 0.07 -1.88
H 0.20 2.11 2.35
H -1.54 2.37 2.29
H -0.47 3.42 1.38
H -1.33 1.70 -0.31
H 2.21 -1.68 0.92
H 2.36 -0.41 -0.36
H 1.65 -2.03 -0.75
H -0.83 -2.14 0.48
H -1.98 -1.44 -0.70
H -0.65 -2.49 -1.26
H 0.34 0.86 -1.92
H -0.04 -0.58 -2.61

20
product, +4.9 kcal/mol relative to the reactant
C -0.67 2.48 1.70
C -0.54 1.46 0.61
C 0.11 0.30 0.87
O 0.69 -0.27 1.78
C 1.51 -1.26 -0.62
N 0.14 -0.72 -0.54
C -0.83 -1.79 -0.28
N -0.24 -0.04 -1.75
H 0.04 2.28 2.50
H -1.67 2.49 2.13
H -0.47 3.49 1.32
H -1.05 1.59 -0.33
H 1.75 -1.70 0.34
H 2.19 -0.43 -0.82
H 1.56 -2.00 -1.42
H -0.58 -2.23 0.68
H -1.82 -1.34 -0.25
H -0.78 -2.54 -1.07
H 0.25 0.84 -1.73
H 0.12 -0.59 -2.53

Changing bonds at start, saddle and product (Å; atoms numbered as listed): O4-C5 1.42, 2.05, 2.71; C5-N6 2.77, 2.10, 1.47


CN/C(O)=C(\C)ON → CNC(=O)C(C)=O.N (loss of ammonia)

18
reactant, positions in Å
C -0.94 -0.24 2.58
N -0.78 0.42 1.29
C 0.09 -0.16 0.37
O 0.56 -1.37 0.74
C 0.39 0.40 -0.83
C -0.15 1.68 -1.35
O 1.34 -0.20 -1.66
N 1.00 -1.59 -1.90
H -1.66 0.33 3.16
H -0.01 -0.31 3.15
H -1.32 -1.24 2.43
H -0.62 1.41 1.39
H 0.81 -1.82 -0.08
H 0.61 2.47 -1.35
H -0.50 1.56 -2.38
H -0.99 2.02 -0.75
H 1.82 -1.92 -2.40
H 0.24 -1.57 -2.58

18
transition state, 9.4 kcal/mol above the reactant
C -0.86 -0.21 2.65
N -0.62 0.45 1.38
C 0.18 -0.10 0.44
O 0.56 -1.35 0.69
C 0.55 0.48 -0.76
C -0.17 1.66 -1.36
O 1.44 -0.17 -1.46
N 0.80 -1.81 -2.02
H -1.63 0.34 3.18
H 0.03 -0.28 3.26
H -1.23 -1.22 2.46
H -0.65 1.46 1.38
H 0.79 -1.74 -0.19
H 0.48 2.53 -1.46
H -0.52 1.39 -2.36
H -1.04 1.95 -0.77
H 1.64 -2.03 -2.55
H 0.14 -1.45 -2.70

18
product, -59.3 kcal/mol relative to the reactant
C -0.85 0.21 2.55
N -0.60 0.80 1.25
C 0.08 0.10 0.31
O 0.51 -1.02 0.51
C 0.29 0.81 -1.04
C -0.26 2.20 -1.24
O 0.90 0.23 -1.90
N 1.12 -3.49 -1.46
H -1.41 0.92 3.16
H 0.09 -0.03 3.04
H -1.42 -0.71 2.45
H -0.94 1.72 1.05
H 1.04 -2.66 -0.88
H 0.18 2.90 -0.53
H -0.04 2.53 -2.25
H -1.34 2.21 -1.10
H 2.05 -3.46 -1.86
H 0.49 -3.35 -2.23

Bond lengths, start to saddle to product (Å; atoms in order): O4-H13 0.98, 0.99, 2.22; O7-N8 1.45, 1.85, 3.75; N8-H13 1.84, 1.82, 1.01


C[C@H]1N[C@@H](C=N)CO1 → C[C@@H]1OC[C@@H]2[C@H](N)N12

18
reactant, positions in Å
C 0.72 -1.70 -1.62
C 0.01 -1.32 -0.35
N 0.80 -0.47 0.52
C -0.14 0.44 1.17
C 0.17 1.88 0.89
N 1.11 2.21 0.10
C -1.51 0.04 0.55
O -1.17 -0.58 -0.66
H 1.00 -0.80 -2.16
H 1.61 -2.27 -1.39
H 0.07 -2.30 -2.25
H -0.30 -2.21 0.21
H 1.41 0.11 -0.05
H -0.17 0.30 2.25
H -0.47 2.61 1.39
H 1.17 3.22 0.01
H -2.16 0.89 0.35
H -2.03 -0.66 1.21

18
transition state, 59.5 kcal/mol above the reactant
C 0.93 -1.57 -1.42
C 0.07 -1.34 -0.20
N 0.70 -0.61 0.86
C -0.26 0.33 1.31
C 0.20 1.70 0.90
N 0.69 1.92 -0.29
C -1.58 -0.04 0.59
O -1.11 -0.60 -0.62
H 1.24 -0.63 -1.87
H 1.83 -2.11 -1.12
H 0.40 -2.16 -2.17
H -0.29 -2.32 0.16
H 0.77 1.12 -0.91
H -0.40 0.37 2.40
H 0.25 2.54 1.59
H 1.05 2.81 -0.57
H -2.25 0.79 0.36
H -2.10 -0.78 1.20

18
product, +12.7 kcal/mol relative to the reactant
C 1.22 -1.22 -1.25
C 0.22 -1.14 -0.12
N 0.63 -0.29 0.98
C -0.62 0.36 1.43
C 0.42 1.18 0.79
N 0.20 1.87 -0.43
C -1.72 -0.13 0.51
O -1.03 -0.65 -0.62
H 1.46 -0.23 -1.63
H 2.14 -1.69 -0.89
H 0.81 -1.82 -2.06
H 0.05 -2.13 0.31
H -0.32 1.30 -1.09
H -0.82 0.40 2.49
H 1.07 1.73 1.45
H 1.07 2.13 -0.86
H -2.39 0.65 0.16
H -2.30 -0.92 1.00

Bond lengths, start to saddle to product (Å; atoms in order): N3-H13 1.02, 2.47, 2.78; N3-C5 2.46, 2.37, 1.49; N6-H13 2.13, 1.01, 1.01